Computed reactions, easiest found (electronic energies, gas phase; products apart; closed-shell steps only; ±0.03 eV)

reaction, reaction energy, barrier (eV)
BOC(C)C(=O)C1(C)CCC1 -> BO.C=CC(=O)C1(C)CCC1 | 0.63 | 2.95
BOC(C)C(=O)C1(C)CCC1 -> BO/C(C)=C(/O)C1(C)CCC1 | 0.51 | 3.07